Calculated reactions, lowest barriers found (gas phase, no zero-point energy; products apart; ±3 kJ/mol)

reaction, barrier, reaction energy (kJ/mol)
C[BH-](C)OC(=[OH+])CN(C)C>>CBOC(C)(O)CN(C)C,147,-92
C[BH-](C)OC(=[OH+])CN(C)C>>CBCC(=O)CN(C)C.O,353,83
C[BH-](C)OC(=[OH+])CN(C)C>>CBC.CN(C)C=C=O.O,380,228
CC[C@@](C)(C#C[C@H](C)N)OC>>C=O.CCC(C)=C=CC(C)N,194,42
CCC/C(SOCC)=C(/C)F>>CC=O.CCCC(=S)C(C)F,167,-12
CCC/C(SOCC)=C(/C)F>>C=C(F)C(=S)CCC.CCO,225,38